Ring closure (ring of 6), calculated (electronic energies, gas phase; closed-shell steps only)

(reaction energy; kcal/mol)
C=C=C=C(N=C)N(C=C)CC | C=C=C=C1[N-]CCC=[N+]1CC | 12.4 ± 2.2
C=C/C(C)=N\C(=C)F | CC1=CCCC(F)=N1 | -27.0 ± 0.6
C=CC(=C=C(N)CF)C(C)=O | CC(=O)C1=CC[NH2+]C(CF)=[C-]1 | 34.3 ± 0.8
C=C/C(=C\N[O-])[S+]=O | [O-]SC1=CCO[NH+]=C1 | 24.0 ± 2.1
C=C=CC(=O)C(C)(C)NS | C=C1C=C([O-])C(C)(C)N[SH+]1 | 18.6 ± 0.8
FCC#C/N=C1/CC1=S | FCC1=C=NC2=C(C2)S1 | 9.2 ± 0.6